Calculated relative energies of isomers, kcal/mol (electronic energies, gas phase; best shapes found)

| isomer | energy |
|---|---|
| CC(O)C(=O)NCCN(C)S | 0.0 |
| CC(O)C(=O)CN(S)CCN | 13.8 ± 0.8 |
| C[C@H](O)[C@@H]1CN(CCN)SO1 | 21.7 ± 0.8 |
| CC(O)/C(O)=C\N(S)CCN | 28.1 ± 0.8 |
| C[C@H]1O[C@]1(O)CN(S)CCN | 30.4 ± 0.8 |

---

| isomer | energy |
|---|---|
| CC(=O)[C@H](N)[C@@H](Cl)N(C)C | 0.0 |
| C/C(=C/N)OC(Cl)N(C)C | 9.1 ± 0.7 |
| C[C@H](C=N)O[C@H](Cl)N(C)C | 10.5 ± 0.7 |

---

| isomer | energy |
|---|---|
| CC1(Br)CN=COS1 | 0.0 |
| CC1(Br)CN(C=O)S1 | 0.9 ± 0.6 |
| CC1(Br)C[S+]1/N=C\[O-] | 22.1 ± 0.6 |
| C[C-]1CN(C=O)[S+]1Br | 24.6 ± 0.6 |

---

| isomer | energy |
|---|---|
| CC1=CC(C)(C#N)NS1 | 0.0 |
| C/C=C1/SNC1(C)C#N | 20.2 ± 0.6 |
| CC#CC(C)(C#N)NS | 34.4 ± 0.6 |

---

| isomer | energy |
|---|---|
| Cc1ccoc1C=S | 0.0 |
| CC1=CCOC1=C=S | 28.4 ± 0.6 |
| CC(=C=C=S)CC=O | 34.7 ± 0.6 |
| C=C/C(C)=C(\[O-])C#[S+] | 52.0 ± 2.1 |

---

| isomer | energy |
|---|---|
| CNC(C)=C=CC=O | 0.0 |
| C=[NH+]/C(C)=C/C=C\[O-] | 3.3 ± 0.6 |
| C/N=C(\C)C1=CC1O | 24.9 ± 0.6 |